Isomers, calculated energies in kcal/mol (electronic energies, gas phase; best shapes found; ±0.6 kcal/mol)

| isomer | energy |
|---|---|
| C/C(=C/N)C(=O)S | 0 |
| CC(C=N)C(=O)S | 10 |
| C/C(C=N)=C(/O)S | 12 |

---

| isomer | energy |
|---|---|
| C=CC(C=C)=C(O)C=O | 0 |
| C=C/C(=C/C)C(=O)C=O | 3 |
| CC1CC=C1C(=O)C=O | 7 |
| C=C=C1C(=O)COC1C | 9 |
| C[C@@H]1O[C@H]2CC=C1C2=O | 49 |

---

| isomer | energy |
|---|---|
| C=CC(C#N)(CC)CF | 0 |
| C=C1C(=N)C1(CC)CF | 44 |
| C=C1[C-]2[NH2+]CCC12CF | 77 |

---

| isomer | energy |
|---|---|
| N=C1O[C@H](F)S[C@@H]1F | 0 |
| N=C(F)[C@@H]1O[C@H](F)S1 | 15 |
| FC1=COC(F)SN1 | 22 |

---

| isomer | energy |
|---|---|
| C/C(S)=C(/O)C(=O)O | 0 |
| C/C(S)=C(\O)C(=O)O | 2 |
| CC(=S)C(O)=C(O)O | 11 |
| CC1(S)C(=O)C1(O)O | 53 |

---

| isomer | energy |
|---|---|
| C=CP(Cl)CC | 0 |
| CC(Cl)P1CC1 | 17 |
| C/C=P/C(C)Cl | 20 |
| C=CPC(C)Cl | 22 |

---

| isomer | energy |
|---|---|
| C=C(F)/C=N/CC(=N)C#CN | 0 |
| C=C(F)[C@@H]1N[C@@]2(C=C=N)CN12 | 18 |
| C=C(F)[C@@H]1N[C@@]2(C#CN)CN12 | 31 |
| C=C(F)C1NC2(C#CN)[CH-][NH+]12 | 80 |

---

| isomer | energy |
|---|---|
| C/C=C1\C(=N\O)ONC1C | 0 |
| C/C=C(\C#[N+][O-])C(C)NO | 18 |
| C=CC(=C=NO)C(C)NO | 29 |

---

| isomer | energy |
|---|---|
| CC(=O)OCC(C)=S | 0 |
| CC(=O)O/C=C(\C)S | 3 |
| CC(=O)C(C)(S)C=O | 6 |
| C=C(O)O/C=C(\C)S | 29 |

---

| isomer | energy |
|---|---|
| CC(C(N)=O)C(=O)CCO | 0 |
| C/C(C(N)=O)=C(\O)CCO | 6 |
| C[C@@H](C(=N)O)[C@@]1(O)CCO1 | 25 |